Loss of acetaldehyde, calculated barrier and reaction energy (gas phase, no zero-point energy; products apart; closed-shell steps only; machine-learned potential, ±0.7 kcal/mol)

(barrier, reaction energy; kcal/mol)
C=CN(C)/C=C(\O)OC(C)O | C=CN(C)CC(=O)O.CC=O | 25.0 | -10.2
C=C(O)C#CC(N)(N)OCC | C=C(O)C=C=C(N)N.CC=O | 43.8 | 0.6
CCOC(C)(Cl)/N=C\P | C/C(Cl)=N/CP.CC=O | 46.2 | 3.1
CCONC(=O)F | CC=O.N=C(O)F | 51.9 | -16.7
C[C@H](O)O[C@H](O)N(C)[C@@H](N)S | CC=O.CN(C(O)O)C(N)S | 52.2 | 13.0
CCSCCO | CC=O.CCS | 78.3 | 11.1